Isomers by computed energy, kJ/mol (gas phase, no zero-point energy; best shapes found; machine-learned potential, ±3 kJ/mol)

| isomer | energy |
|---|---|
| C[C@@H]1C[SiH2][C@@H](P)[C@@H](C)S1 | 0 |
| C/C=C/[SiH2][C@@H](P)[C@@H](C)S | 78 |
| CCSC(C)C[SiH2]C=P | 79 |
| C=C[C@H](P)[SiH2]C[C@@H](C)S | 87 |
| C[C@H](C=P)S[C@H](C)C[SiH3] | 116 |